[R]COC(=O)OC with hydrogen chloride: calculated barriers against R (electronic energies, gas phase; reactants and products apart; lowest routes found; ±0.7 kcal/mol)

R = isopropenyl: C=C(C)COC(=O)OC.Cl → C=C(C)CO.COC(=O)Cl

| R | barrier (kcal/mol) | reaction energy (kcal/mol) |
|---|---|---|
| carbamoyl | 39.7 | 11.0 |
| methylsulfinyl | 39.0 | 7.0 |
| hydroxy | 38.5 | 12.8 |
| propargyl | 37.0 | 12.2 |
| methyl | 36.7 | 13.9 |
| hydroxymethyl | 37.7 | 12.9 |
| carboxy | 39.9 | 10.0 |
| vinyl | 37.2 | 12.8 |
| cyano | 42.8 | 10.8 |
| 4-chlorophenyl | 36.6 | 13.4 |
| bromo | 40.9 | 9.5 |
| isopropenyl | 36.9 | 12.8 |
| oxiranyl | 38.3 | 10.9 |
| tert-butyl | 36.3 | 14.1 |
| dimethylamino | 38.7 | 13.8 |
| aminomethyl | 38.0 | 11.8 |